Calculated reactions, lowest barriers found (gas phase, no zero-point energy; relative to separate molecules; ±0.6 kcal/mol)

C=CCC1CS1.CS
1. CS[C@H](C)C[C@H]1CS1; activation energy 46.2 kcal/mol   reaction energy -25.1 kcal/mol
2. C=CCC(CS)SC; activation energy 49.5 kcal/mol   reaction energy -19.0 kcal/mol